Ring closure (ring of 4), calculated (gas phase, electronic energies; closed-shell steps only)

barrier, reaction energy in kJ/mol
C/C=N/C(C)=C\CC(C)C → CC1=N[C@H](C)[C@@H]1CC(C)C: 174 ± 3, 15 ± 3
C=CN=C=C(S)OC#N → N#CO/C(S)=C1\CC=N1: 147 ± 3, -28 ± 3
C=CC1=C(NS)CC(C)OC1 → C[C@H]1C[C@@]2(NS)CC=C2CO1: 220 ± 3, 63 ± 3
C=CC(=C=C[SiH2]Cl)C(=C)C → C=CC1=C(C)C/C1=C/[SiH2]Cl: 128 ± 3, -27 ± 3
C#CCO[O-] → [CH-]=C1COO1: 53 ± 1, 40 ± 1
C/C(S)=C(C)/C=C/O → CC1=C[C@H](O)[C@]1(C)S: 167 ± 2, 37 ± 2
CC(=C=O)C(=C=S)C(O)Cl → CC1=C(C(O)Cl)C(=S)C1=O: 95 ± 3, -51 ± 3
CC(=O)/C(=C\F)N(C)C → CC1=C(N(C)C)C(F)O1: 219 ± 3, 63 ± 3
C/C=C([SiH3])/N=C/C → C[C@H]1N=C([SiH3])[C@@H]1C: 161 ± 2, 25 ± 2
C=C(Cl)/C(=C\C)NOC → CONC1=C(Cl)CC1C: 174 ± 3, 15 ± 3
C=NC(=C=O)OCN → NCOC1=NCC1=O: 82 ± 3, -90 ± 2
S=C1C=CSCC1 → C1=C2CCSC1S2: 316 ± 2, 224 ± 2